Addition: 15 computed examples (gas phase, electronic energies; relative to separate molecules; closed-shell steps only)

reaction energy in kcal/mol
- CCS/N=C\N.CSC1(S)C=C1 → CCSN(C=N)[C@@H]1C[C@]1(S)SC: -42.4 ± 0.9
- CC/C=C/C=N.N=CCC(O)=S → CCCC(C=N)OC(=S)CC=N: -9.0 ± 0.8
- C=CN(C)OC.NC#COCO → CON(C)C(C)C(=C=N)OCO: -40.5 ± 0.8
- C=CC(=C)CF.C[C@]12C[C@H](S1)S2 → C/C(=C\CC[C@]12C[C@H](S1)S2)CF: -22.0 ± 0.8
- CC#CC(N)F.NPSC1CN1 → C/C(=C/[C@@H](N)F)N1C[C@@H]1SPN: -34.0 ± 0.8
- C[SiH2]C1=CN1.N#CC(N)Cl → C[SiH2]C1=N[C@@H]1C(=N)[C@@H](N)Cl: -49.6 ± 0.7
- C=C1CC1(O)F.NN/C=C(/N)S → C[C@@]1([C@@H](NN)C(=N)S)C[C@]1(O)F: -43.1 ± 0.8
- C=CN(C)OC.NC#COCO → CON(C)CCOCOC#CN: -11.1 ± 0.8
- CCC1=CN1F.NC1N=N1 → CCC1(N2N=C2N)CN1F: -32.9 ± 0.7
- C=CC(=C)SN.CCC(F)S → C/C=C(\C[C@@H](C)[C@@H](F)S)SN: -23.7 ± 0.8
- CCC(O)=C=N.S=C1[C@H]2C[C@@H]12 → CCC(=O)C(=N)[C@]1(S)[C@@H]2C[C@@H]21: -47.3 ± 0.8
- CCC(=N)NC.FCC1C[SiH2]1 → CC[C@@H](NC)N[Si@@H]1C[C@H]1CF: -27.0 ± 0.8
- CC(C)=C=CN.CC1OC(=O)P1 → C=C(C)/C(=C\N)[C@@]1(O)O[C@H](C)P1: -14.6 ± 0.8
- N#CNC=O.[C-]#[N+]C(=O)N=S → O=CN=C=[N+]=C=[NH+]/C([O-])=N/[S-]: +9.2 ± 2.1
- C=CC(C)C=O.CP(S)OC=S → C[C@H](C=O)[C@@H](C)SP(C)OC=S: -19.5 ± 0.8